[1,3] hydrogen shift, calculated reaction energy (gas phase, electronic energies; closed-shell steps only)

reaction energy in kcal/mol
CCC=C=C(NO)OCO | CC/C=C/C(=N/O)OCO | -30.4 ± 0.7
CO[C]CC(=O)O | CO[C]C=C(O)O | 20.6 ± 0.3
CO[C]CS(C)(=O)=O | C=S(=O)(O)C[C]OC | 41.4 ± 0.6
CC#CC1(N)CC1 | CC#CC1([NH3+])[CH-]C1 | 70.7 ± 0.5
C[C@@H](C=O)[C@H](C)S | C/C(=C\O)C(C)S | 7.3 ± 0.5
[BH3-][S+]=C=NC | [BH3-]/[S+]=C\N=C | 17.7 ± 0.4